Partners for CC(=O)OC(F)(F)F: lowest calculated barriers found (gas phase, no zero-point energy; reactants and products apart; machine-learned potential, ±0.7 kcal/mol)

barrier and reaction energy in kcal/mol
methylborane → CBOC(F)(F)F.CC=O   11.1   -33.9
vinyl alcohol → CC(O)(CC=O)OC(F)(F)F   22.0   -11.3
hydrogen chloride → CC(=O)Cl.OC(F)(F)F   29.5   +1.6
performic acid → CC(=O)OOC=O.OC(F)(F)F   30.8   -4.9
hydrazine → CC(O)(NN)OC(F)(F)F   33.0   -6.7
methyl vinyl ether → C=C(OC(C)OC)OC(F)(F)F   36.8   +5.6